Computed reactant, transition state and product (gas phase, electronic energies; machine-learned potential, ±0.03 eV)

C=C=C(C)C(N)N(O)CO → CC#CC.N=CN(O)CO

Start (Å)
C 1.40 2.50 -1.25
C 0.95 1.27 -1.20
C 0.52 0.04 -1.10
C 0.35 -0.86 -2.30
C 0.21 -0.53 0.28
N 1.11 -0.12 1.34
N -1.14 -0.12 0.71
O -2.03 -0.59 -0.32
C -1.56 -0.85 1.92
O -1.04 -0.28 3.08
H 2.46 2.71 -1.21
H 0.72 3.34 -1.35
H 0.99 -1.74 -2.20
H 0.62 -0.34 -3.21
H -0.68 -1.20 -2.37
H 0.25 -1.63 0.21
H 1.21 0.89 1.30
H 2.02 -0.51 1.17
H -2.46 0.21 -0.60
H -2.64 -0.77 1.96
H -1.28 -1.91 1.83
H -0.08 -0.26 2.95

Saddle point (Å), 2.06 eV above the start
C 1.50 2.08 -0.32
C 0.97 1.23 -1.28
C 0.50 0.11 -1.57
C 0.11 -0.84 -2.63
C 0.25 -0.59 0.31
N 1.11 -0.05 1.18
N -1.11 -0.23 0.59
O -1.94 -0.99 -0.29
C -1.50 -0.61 1.96
O -1.02 0.31 2.89
H 2.57 2.26 -0.36
H 0.92 2.96 -0.06
H 0.67 -1.78 -2.51
H 0.34 -0.43 -3.61
H -0.94 -1.09 -2.58
H 0.41 -1.60 -0.06
H 1.35 1.18 0.65
H 2.01 -0.52 1.12
H -2.48 -0.31 -0.70
H -2.58 -0.59 1.98
H -1.15 -1.63 2.18
H -0.07 0.36 2.73

Product (Å), 0.10 eV from the start
C -0.05 2.33 -0.40
C -0.42 1.40 -1.46
C -0.72 0.66 -2.37
C -1.09 -0.22 -3.48
C 1.44 -1.55 1.23
N 1.98 -1.45 2.38
N 0.29 -0.86 0.94
O -0.47 -1.48 -0.07
C -0.53 -0.46 2.09
O 0.09 0.58 2.79
H 0.87 2.85 -0.65
H -0.84 3.07 -0.26
H -0.59 -1.18 -3.40
H -0.81 0.23 -4.43
H -2.16 -0.40 -3.49
H 1.82 -2.11 0.38
H 0.10 1.81 0.55
H 2.85 -1.97 2.41
H -0.57 -0.77 -0.72
H -1.47 -0.09 1.69
H -0.70 -1.33 2.73
H 0.90 0.19 3.14

Bond lengths, start to saddle to product (Å; atoms in order): C3–C5 1.52, 2.02, 4.74; N6–H17 1.01, 1.37, 4.19; C1–H17 3.02, 1.33, 1.09